Calculated start, saddle point and product (gas phase, electronic energies; ±0.7 kcal/mol)

CNC(N)(CN1OO1)N=O → C=N.N/C(CN1OO1)=N\O

Reactant (Å):
C -0.6 1.6 1.3
N -0.8 0.5 0.4
C 0.4 0.1 -0.4
N 1.6 -0.2 0.4
C 0.0 -1.1 -1.2
N -0.3 -2.2 -0.3
O -1.0 -3.2 -1.1
O -1.7 -2.3 -0.1
N 0.6 1.2 -1.3
O 1.4 2.0 -1.0
H 0.1 1.3 2.1
H -0.2 2.5 0.8
H -1.6 1.9 1.7
H -1.6 0.6 -0.2
H 1.4 -0.8 1.1
H 1.9 0.7 0.7
H 0.9 -1.4 -1.8
H -0.9 -0.9 -1.8

Transition state (Å), 32 kcal/mol above it:
C -0.6 1.5 1.3
N -0.8 0.5 0.4
C 0.4 0.1 -0.4
N 1.6 -0.2 0.4
C 0.0 -1.2 -1.2
N -0.3 -2.3 -0.3
O -1.1 -3.2 -1.0
O -1.7 -2.3 -0.0
N 0.5 1.2 -1.2
O 1.0 2.2 -0.5
H 0.1 1.4 2.1
H 0.3 2.3 0.3
H -1.5 2.2 1.5
H -1.6 0.6 -0.2
H 1.4 -0.9 1.1
H 2.0 0.7 0.7
H 0.9 -1.5 -1.8
H -0.8 -1.0 -1.8

Product (Å), at -8 kcal/mol:
C -1.4 1.2 2.3
N -1.4 0.4 1.3
C 0.8 0.1 -0.8
N 1.8 -0.1 0.1
C 0.3 -1.2 -1.5
N 0.0 -2.2 -0.5
O -0.8 -3.2 -1.1
O -1.4 -2.2 -0.2
N 0.3 1.1 -1.3
O 0.9 2.2 -0.6
H -1.1 0.9 3.3
H 0.5 3.0 -1.0
H -1.6 2.3 2.1
H -1.6 0.8 0.4
H 1.8 -0.9 0.6
H 1.9 0.8 0.6
H 1.1 -1.6 -2.1
H -0.5 -1.0 -2.1

Changing bonds at start, saddle and product (Å; atoms numbered as listed): C1-H12 1.09, 1.59, 4.20; N2-C3 1.45, 1.55, 3.09; O10-H12 2.44, 1.08, 0.96